Easiest reactions found, calculated (gas phase, electronic energies; products apart; closed-shell steps only; ±3 kJ/mol)

C=C[C@H](C)O[C@H](C)SBr

| product | barrier (kJ/mol) | reaction energy (kJ/mol) |
|---|---|---|
| C/C=C/C.CC(=O)SBr | 168 | -18 |
| C=COC(C)C=C.SBr | 216 | 107 |
| C=CC(C)SBr.CC=O | 240 | 26 |
| C=CC=C.CC(O)SBr | 270 | 55 |

COC1(N)CCN1N

| product | barrier (kJ/mol) | reaction energy (kJ/mol) |
|---|---|---|
| CO.N=C1CCN1N | 187 | 51 |
| CN(N)CCC(N)=O | 288 | -132 |
| CCC(N)(N=N)OC | 427 | -22 |

C/C=N/CCC(Cl)CCl

| product | barrier (kJ/mol) | reaction energy (kJ/mol) |
|---|---|---|
| C/C=N/CC/C=C/Cl.Cl | 256 | 88 |
| C=C(Cl)CCl.C=NCC | 260 | 134 |
| C/C=N/C/C=C/CCl.Cl | 261 | 88 |
| C=C(Cl)CC/N=C/C.Cl | 272 | 76 |
| C=CNCCC(Cl)CCl | 298 | 32 |